O=[N+]([O-])c1ccccn1 with 7 partners: lowest computed barriers found (electronic energies, gas phase; relative to separate molecules; products apart, ions in contact; machine-learned potential)

| partner | products | barrier (kJ/mol) | reaction energy (kJ/mol) |
|---|---|---|---|
| dimethylamine | CN(C)c1ccccn1.O=NO | 83 ± 4 | -59 ± 4 |
| hydroxyborane | [O-][NH+](OBO)c1ccccn1 | 113 ± 3 | -152 ± 3 |
| phosphine | c1ccc(N2O[PH3]O2)nc1 | 121 ± 3 | -16 ± 3 |
| methanethiol | C[S-].O=[N+](O)c1ccccn1 | 161 ± 9 | 140 ± 9 |
| ethanol | CCOc1ccccn1.O=NO | 166 ± 4 | -49 ± 4 |
| boron trifluoride | Fc1ccccn1.O=NOB(F)F | 177 ± 4 | 30 ± 4 |
| water | O=NO.Oc1ccccn1 | 189 ± 3 | -38 ± 3 |